Computed reactions and their energies (electronic energies, gas phase; relative to separate molecules; products in contact; closed-shell steps only; machine-learned potential, ±4 kJ/mol)

C=C(Cl)[N:4]1C=C1.FC[CH:1](F)[CH2:2][Br:3] → C=C(Cl)[NH+:4]1C=C1.FC[C:1](F)=[CH2:2].[Br-:3] (loss of bromide): broken C1-H5, C2-Br3; formed H5-N4; energy change -13 kJ/mol

Cl[C:3](N1C=C1)=[CH2:2].FC(CBr)[CH2:1]F → F[C@H](CBr)[C@@H:1](F)[CH2:2][C@H:3](Cl)N1C=C1 (addition): broken C1-H4; formed C1-C2, H4-C3; energy change -109 kJ/mol